Isomers, calculated energies in kJ/mol (gas phase, no zero-point energy; best shapes found; machine-learned potential, ±2 kJ/mol)

SC1NC[SiH2]1  0
[S-]C1[NH2+]C[SiH2]1  69
[SiH2-]C/[NH+]=C\S  169

---

FCC1=CCSC1  0
F[C@]12CSC[C@H]1C2  28
C=C(CF)C1CS1  69
C=CC(C=S)CF  90

---

C=C1C[C@H](N)[C@@H](C)B1C  0
C=C(BC)CC/C=C\N  83
CB[C@@]12C[C@H](N)[C@@H](C1)C2  92
C=CC(N)CC(=C)BC  107
C/B=C1/CCCC(N)C1  114
CB[C@]12CC[C@H]1[C@@H](N)C2  147

---

CC(C)C(=O)CN  0
CC(C)=C(O)CN  36
CC(C)C1(O)CN1  87